Lowest calculated barriers found (electronic energies, gas phase; reactants and products apart; closed-shell steps only; machine-learned potential)

**O=C(F)/C(F)=C1/CN1O**

| product | barrier (kcal/mol) | reaction energy (kcal/mol) | kind |
|---|---|---|---|
| C=C(N=O)/C(F)=C(\O)F | 20 ± 1 | 1 ± 1 |  |
| F.O=C=C(F)C1=[N+]([O-])C1 | 40 ± 1 | 51 ± 1 | loss of hydrogen fluoride |
| O/C(F)=C(/F)C12CN1O2 | 43 ± 1 | 25 ± 1 |  |
| O=C(F)C(O)(F)C1=NC1 | 49 ± 2 | -38 ± 1 | [1,3] shift of a group |
| O.O=C(F)/C(F)=C1C=N/1 | 59 ± 1 | -13 ± 1 | loss of water |

* * *

**C=c1onc(C)c1=C.OC1(F)OCO1**

| product | barrier (kcal/mol) | reaction energy (kcal/mol) | kind |
|---|---|---|---|
| Cc1noc(C)c1COC1(F)OCO1 | 21 ± 1 | -30 ± 1 | addition |
| C=C1C(C)=NOC1(C)OCOC(=O)F | 23 ± 1 | -38 ± 1 |  |

* * *

**CCN(N)CF.PC1CO1**

| product | barrier (kcal/mol) | reaction energy (kcal/mol) | kind |
|---|---|---|---|
| CCN(CF)NCC(O)P | 47 ± 1 | -31 ± 1 |  |
| CCN(N)CF.PC1[CH-][OH+]1 | 89 ± 1 | 67 ± 1 |  |

* * *

**CN1C(=S)C1Cl.N=C=NN=O**

| product | barrier (kcal/mol) | reaction energy (kcal/mol) | kind |
|---|---|---|---|
| CN1[C@@H](Cl)[C@@]1(N=C=N)SN=O | 20 ± 1 | -29 ± 1 |  |
| CN1C(=S)C1(Cl)C(=N)/N=N\O | 40 ± 1 | -27 ± 1 | addition |

* * *

**C[C@@H]1CC[C@@H](C)N1**

| product | barrier (kcal/mol) | reaction energy (kcal/mol) | kind |
|---|---|---|---|
| C=CCCC(C)N | 68 ± 1 | 13 ± 1 |  |
| C[C@@H]1[CH-]C[C@@H](C)[NH2+]1 | 75 ± 1 | 69 ± 1 | hydrogen shift |
| C.CC1CCC=N1 | 82 ± 2 | 11 ± 1 | loss of methane |
| C=C1CCC(C)N1.[H][H] | 89 ± 1 | 29 ± 1 | loss of hydrogen |
| C/C=N/C(C)CC | 105 ± 1 | 7 ± 1 |  |
| CC1CCCCN1 | 114 ± 1 | -3 ± 1 |  |

* * *

**CC1OCCC=C1CO**

| product | barrier (kcal/mol) | reaction energy (kcal/mol) | kind |
|---|---|---|---|
| C=C/C(=C/C)CO.C=O | 54 ± 1 | 32 ± 1 | retro-[4+2] cycloaddition |
| C=C/C(=C\CCO)CO | 70 ± 1 | 13 ± 1 |  |
| C=C/C=C(/CO)C(C)O | 72 ± 1 | 9 ± 1 |  |

* * *

**CC#C/C=C\C1CC1**

| product | barrier (kcal/mol) | reaction energy (kcal/mol) | kind |
|---|---|---|---|
| CC=C=CC=C1CC1 | 58 ± 1 | 13 ± 1 | [1,5] hydrogen shift |

* * *

**C=N[C@@H](C)[C@@H](C)[C@@]1(C)CO1**

| product | barrier (kcal/mol) | reaction energy (kcal/mol) | kind |
|---|---|---|---|
| C=N[C@@H](C)[C@@H](C)[C@H](C)C=O | 57 ± 2 | -18 ± 1 |  |
| C=NC(C)/C(C)=C(/C)CO | 61 ± 1 | -9 ± 1 |  |

* * *

**COC(N)OC(=S)SC**

| product | barrier (kcal/mol) | reaction energy (kcal/mol) | kind |
|---|---|---|---|
| COC=N.CSC(=O)S | 11 ± 1 | 6 ± 1 |  |
| COC(N)SC(=O)SC | 16 ± 1 | -3 ± 1 | [1,3] shift of a group |
| COC=O.CSC(N)=S | 48 ± 1 | -6 ± 1 |  |
| CSC(=O)SC.NC=O | 56 ± 1 | -17 ± 1 |  |
| CO[C@@H]1N[C@@](S)(SC)O1 | 56 ± 1 | 24 ± 1 |  |
| COC(=S)SC.NC=O | 63 ± 1 | 0 ± 1 |  |

* * *

**C=C(N)[BH-]1C[NH2+]1.C=C(O)OCCl**

| product | barrier (kcal/mol) | reaction energy (kcal/mol) | kind |
|---|---|---|---|
| NC(CCC(=O)OCCl)[BH-]1C[NH2+]1 | 25 ± 1 | -43 ± 1 | addition |

* * *

**N=C[C@@H]1OC=C=C[C@]1(O)Cl**

| product | barrier (kcal/mol) | reaction energy (kcal/mol) | kind |
|---|---|---|---|
| C#C/C=C(\O)Cl.N=CC=O | 35 ± 1 | 0 ± 1 | retro-[4+2] cycloaddition |
| C#C/C=C(/O)Cl.N=CC=O | 37 ± 1 | 2 ± 1 | retro-[4+2] cycloaddition |
| Cl.N=CC1OC=C=CC1=O | 41 ± 1 | 14 ± 1 | loss of hydrogen chloride |
| Cl.N=CC1OC#CC=C1O | 64 ± 1 | 49 ± 1 | loss of hydrogen chloride |
| C=C=COC(C=N)C(=O)Cl | 71 ± 1 | -17 ± 1 |  |

* * *

**CC/C=C(/[SiH3])C(=O)NC(C)F**

| product | barrier (kcal/mol) | reaction energy (kcal/mol) | kind |
|---|---|---|---|
| C=CNC(=O)/C([SiH3])=C\CC.F | 51 ± 1 | 17 ± 1 | loss of hydrogen fluoride |
| C/C=N/C(=O)/C([SiH3])=C\CC.F | 52 ± 1 | 22 ± 1 | loss of hydrogen fluoride |
| C/C=C/C([SiH3])=C(/[O-])[NH2+]C(C)F | 55 ± 1 | 37 ± 1 | [1,5] hydrogen shift |
| CC(F)N=C=O.CC/C=C/[SiH3] | 76 ± 1 | 20 ± 1 |  |